Calculated reaction energies (gas phase, electronic energies; products apart; ±0.5 kcal/mol)

{"reactant": "C=CC(=C=N)CO", "reactions_kcal_mol": [{"product": "C/C=C(\\C#N)CO", "reaction_energy": -26.5, "type": "[1,5] hydrogen shift"}, {"product": "C=CC(=C)C#N.O", "reaction_energy": -15.2, "type": "loss of water"}, {"product": "C=CC#CN.C=O", "reaction_energy": 32.0, "type": "loss of formaldehyde"}, {"product": "C=O.CC=C=C=N", "reaction_energy": 33.2, "type": "loss of formaldehyde"}, {"product": "C=CC=C=N.C=O", "reaction_energy": 19.5, "type": "loss of formaldehyde"}, {"product": "C=CC1=C(N)OC1", "reaction_energy": 1.2}, {"product": "CC1OCC1=C=N", "reaction_energy": 13.5}]}